Computed reactions and their energies (electronic energies, gas phase; relative to separate molecules; products apart, ions in contact; closed-shell steps only)

C/N=C(/O)C=S.FC1C2=CNN21
  CN1/C(=C\[S-])[O+]=C2[C@H](F)NN[C@H]21   reaction energy -72 ± 2 kcal/mol

---

N=CN=C(O)O
  N/C=N\C(=O)O   reaction energy -11 ± 1 kcal/mol
  N=CNC(=O)O   reaction energy -12 ± 1 kcal/mol
  N=C=NC(O)O   reaction energy 21 ± 1 kcal/mol

---

C#CC(S)SN.C=C=C(S)C=C
  C=C1C(S)=CCC=C1C(S)SN   reaction energy -80 ± 1 kcal/mol

---

OCC#CC1NNC=NO1
  N=CC#CCO.N=CN=O   reaction energy 24 ± 1 kcal/mol
  N=CNNC(=O)C#CCO   reaction energy -46 ± 1 kcal/mol
  OCC#C/C=N/N/C=N\O   reaction energy 4 ± 1 kcal/mol
  N=CNOC(=N)C#CCO   reaction energy -15 ± 1 kcal/mol
  C1=NOC(/C=C2\CO2)NN1   reaction energy 2 ± 1 kcal/mol
  C#CC1NNC=NO1.C=O   reaction energy 28 ± 1 kcal/mol

---

C/C(=C\C(C)[SiH3])C(=O)CS
  C/C(=C\[C@H](C)[SiH3])[C@]1(O)CS1   reaction energy 12 ± 1 kcal/mol
  C/C=C/C(C)=C(/CS)O[SiH3]   reaction energy -13 ± 1 kcal/mol
  C/C=C\C(C)=C(\CS)O[SiH3]   reaction energy -9 ± 1 kcal/mol
  C[C@H]1[SiH2][C@@H]1[C@H](C)C(=O)CS   reaction energy 14 ± 1 kcal/mol
  C[C@H]1C(=O)CS[C@@H]1[C@H](C)[SiH3]   reaction energy -15 ± 1 kcal/mol
  CC(=C\C(C)[SiH3])/C(O)=C\S   reaction energy 13 ± 1 kcal/mol
  C=C1[C@H]([C@H](C)[SiH3])[C@@]1(O)CS   reaction energy 34 ± 1 kcal/mol
  C=C(/C=C\C)C(=O)CS.[SiH4]   reaction energy 32 ± 1 kcal/mol
  C/C(C=O)=C\C(C)[SiH3].C=S   reaction energy 29 ± 1 kcal/mol

---

COC/[O+]=C(C)/C=C/P(C)C
  C/[O+]=C(C)/C=C/P(C)C.C=O   reaction energy 7 ± 1 kcal/mol

---

O=C=CC1C2=CCN21
  O=C1C=CC2=NCC12   reaction energy -69 ± 1 kcal/mol
  C=CC1=NC1C=C=O   reaction energy -54 ± 1 kcal/mol

---

CC1=NCCO1
  CC(=O)N1CC1   reaction energy 17 ± 1 kcal/mol
  C/C=N\C(C)=O   reaction energy 2 ± 1 kcal/mol
  C=C1NCCO1   reaction energy 15 ± 1 kcal/mol
  C=C=NCCO   reaction energy 32 ± 1 kcal/mol
  CC#[N+][CH-]CO   reaction energy 53 ± 1 kcal/mol